Computed reactions, easiest found (electronic energies, gas phase; products apart; closed-shell steps only; from a machine-learned potential, ±0.6 kcal/mol)

reaction, barrier, reaction energy (kcal/mol)
CCS[C@@H](N)[C@H](S)CC>>CCS/C=C(/S)CC.N,69.7,+12.0
CCS[C@@H](N)[C@H](S)CC>>CCCS.CCSC=N,103.3,+15.6
C=CCO/C=C/c1ccc(C#N)cc1>>C=CCC(C=O)c1ccc(C#N)cc1,34.2,-14.2